[R]C=CC=C with phosphine (addition): computed barriers against R (gas phase, no zero-point energy; relative to separate molecules; lowest routes found; machine-learned potential, ±0.6 kcal/mol)

R = acetamido: C=C/C=C/NC(C)=O.P → C=CCC(P)NC(C)=O

barrier relative to R = H, reaction energy (kcal/mol)
dimethylamino: -9.7, -11.9
methoxy: -3.4, -15.2
acetamido: -2.2, -16.6
phenoxy: -1.8, -18.2
H: 0.0, -21.2
isopropyl: 0.3, -17.1
(R = H: 49.9 kcal/mol)